Substitution at oxygen: 12 computed examples (gas phase, electronic energies; relative to the pair in contact; products in contact; closed-shell steps only; from a machine-learned potential)

(reaction energy; kJ/mol)
- COC(=O)CS(=O)(=O)Cl.O=[N+]=O → CO[N+](=O)[O-].O=S(=O)(Cl)CC#[O+]: +10 ± 4
- O=S(=O)(Cl)Cc1ccncc1.[C-]#N → N#C[O-].O=S(Cl)Cc1ccncc1: -106 ± 4
- O=CCS(=O)(=O)Cl.[C-]#N → N#C[O-].O=CCS(=O)Cl: -104 ± 3
- COc1ccc(CS(=O)(=O)Cl)cc1.[C-]#N → COc1ccc(CS(=O)Cl)cc1.N#C[O-]: -101 ± 4
- CS(=O)(=O)Cl.[C-]#N → CS(=O)Cl.N#C[O-]: -99 ± 2
- CCS(=O)(=O)Cl.[C-]#N → CCS(=O)Cl.N#C[O-]: -86 ± 2
- O=S(=O)(Cl)CC1CCC1.[C-]#N → N#C[O-].O=S(Cl)CC1CCC1: -82 ± 3
- O=S(=O)(Cl)CCF.[C-]#N → N#C[O-].O=S(Cl)CCF: -90 ± 3
- CP(C)CS(=O)(=O)Cl.[C-]#N → CP(C)CS(=O)Cl.N#C[O-]: -90 ± 3
- NC(=O)CS(=O)(=O)Cl.[C-]#N → N#C[O-].NC(=O)CS(=O)Cl: -93 ± 3
- O=[N+]([O-])CS(=O)(=O)Cl.O=[N+]=O → N#[O+].O=[O+]N([O-])CS(=O)(=O)Cl: +154 ± 3
- CS(=O)(=O)CS(=O)(=O)Cl.[C-]#N → CS(=O)CS(=O)(=O)Cl.N#C[O-]: -58 ± 3